Isomers, calculated energies in eV (gas phase, no zero-point energy; best shapes found)

C[C@@H]1[C@@H](C)C(=O)[C@@]1(C)CF  0.00
CC(=C=O)[C@@H](C)[C@H](C)CF  0.30 ± 0.03
C/C=C(C)\C(O)=C(\C)CF  0.36 ± 0.03
CC1=C(O)[C@@](C)(CF)[C@@H]1C  0.49 ± 0.03

C=C[C@@H](C)[C@H]1C(=S)S[C@H]1O  0.00
C[C@H]1O[C@H](S)C(=C=S)[C@@H]1C  0.12 ± 0.03
C=C[C@@H](C)C(=C=S)[C@H](O)S  0.76 ± 0.03

CC(=O)C([S-])C[NH2+]O  0.00
CC(=O)C(S)C[NH2+][O-]  0.19 ± 0.02
CC1O[NH+]([O-])CC1S  1.31 ± 0.02
C[C@@H]1OONC[C@@H]1S  1.78 ± 0.02

C/C=N/C(N)CC  0.00
C=CNC(N)CC  0.26 ± 0.02
CC[C@H]1N[C@H](C)N1  0.65 ± 0.02
C=C[N-]C([NH3+])CC  2.18 ± 0.02

CC(C#N)CC#N  0.00
N#CC1CC(=N)C1  0.93 ± 0.02
CC(C#N)C=C=N  1.15 ± 0.02
CC1(C#N)CC1=N  1.65 ± 0.02
N#CCC1CC1=N  1.68 ± 0.02
N#CC1C[C]NC1  1.71 ± 0.02

C[C@@H](Br)C[C@@H](Cl)CC#N  0.00
C[C@@H](Br)C[C@H](C#N)CCl  0.04 ± 0.03
C[C@@H](CBr)[C@H](C#N)CCl  0.11 ± 0.03
CC(Br)CC(=C=N)CCl  1.13 ± 0.03

N#CC1CCC(=O)N=C1O  0.00
N#CC(C#N)CCC(=O)O  0.00
N#CC(C#N)CC=C(O)O  1.09 ± 0.03
N#C[C@@H]1[C]N[C@H](C(=O)O)C1  1.56 ± 0.03
N#CC1(CCC(=O)O)C=N1  1.65 ± 0.03
N#CC1=C=NC(O)(O)CC1  2.37 ± 0.03

CC1SCOC1=S  0.00
CC(C=S)SC=O  0.27 ± 0.02
C/C=C1/OCSS1  0.40 ± 0.02
CC1=C(S)OCS1  0.47 ± 0.02
CCC(=S)OC=S  0.48 ± 0.02
C=[O+]C(=S)C(C)[S-]  2.97 ± 0.09

C=C1CC2=C(CCNC2)[SiH]1C  0.00
C=C1[C@H]2NCC[C@@H]1[Si@H](C)C2=C  0.36 ± 0.03
C#C[Si@@H](C)[C@H]1CCNCC1=C  1.11 ± 0.03
C#C[Si@@H](C)[C@H]1CCN2C[C@@]12C  1.40 ± 0.03
C#C[Si@@H](C)[C@@H](CC=N)C(=C)C  1.41 ± 0.03
C#C[Si@@H](C)[C@@H](C)C(=C)CN=C  1.76 ± 0.03

N#CC(CCCl)C(F)F  0.00
FC(F)C1CCN=C1Cl  0.04 ± 0.03
N=C=C(CCCl)C(F)F  1.01 ± 0.03